Calculated reactions, lowest barriers found (gas phase, electronic energies; products apart; from a machine-learned potential, ±0.6 kcal/mol)

Reactions of O=CC1=N[SiH]1O

| product | barrier (kcal/mol) | reaction energy (kcal/mol) | kind |
|---|---|---|---|
| N=C(C=O)[Si-]=[OH+] | 34 | 5 |  |
| N#CC=O.[OH+]=[SiH-] | 35 | 31 | retro-[2+1] cycloaddition |
| O=C/C=N/[SiH]=O | 48 | -3 |  |
| O[SiH]1[C]N1.[C-]#[O+] | 53 | 30 | loss of carbon monoxide |

* * *

Reactions of C#C[C@](C)([C@@H](O)F)N(C)CC

| product | barrier (kcal/mol) | reaction energy (kcal/mol) | kind |
|---|---|---|---|
| C=C=C(C)N(C)CC.O=CF | 40 | 4 |  |
| C#CC(C)(C=O)N(C)CC.F | 53 | 13 | loss of hydrogen fluoride |
| C#CC(C)N(C)CC.O=CF | 78 | 9 |  |

* * *

Reactions of C[C@]1(S)SC[C@@H]2NO[C@@]21S

| product | barrier (kcal/mol) | reaction energy (kcal/mol) | kind |
|---|---|---|---|
| C[C@]1(S)SC[C@H](NO)C1=S | 31 | -8 |  |
| CC(=S)[C@@]1(S)ON[C@H]1CS | 42 | 17 |  |
| CC1(S)SCCNOC1=S | 71 | -3 |  |
| C[C@H](S)SC[C@@H]1NOC1=S | 76 | 4 |  |

* * *

Reactions of O=C(F)C1C[BH2-][OH+]C1

| product | barrier (kcal/mol) | reaction energy (kcal/mol) | kind |
|---|---|---|---|
| O=C(F)C1CBOC1.[H][H] | 26 | -15 | loss of hydrogen |
| BOCC(C)C(=O)F | 42 | -24 |  |
| F.O=C=C1C[BH2-][OH+]C1 | 62 | 33 | loss of hydrogen fluoride |
| CC(CBO)C(=O)F | 64 | -45 |  |
| C=C(C[BH2-][OH2+])C(=O)F | 68 | -1 |  |

* * *

Reactions of C=C/C(N=C(C)C)=N/C

| product | barrier (kcal/mol) | reaction energy (kcal/mol) | kind |
|---|---|---|---|
| C=C/C(N=C)=N/C(C)C | 35 | 8 | [1,5] hydrogen shift |

* * *

Reactions of O=C1CC=CC12CC2=O

| product | barrier (kcal/mol) | reaction energy (kcal/mol) | kind |
|---|---|---|---|
| O=C=CC1=C(O)CC=C1 | 27 | -10 |  |
| CC(=O)C1=CC=CC1=O | 55 | -22 |  |
| O=CCC1=CC=CC1=O | 63 | -15 |  |
| O=C1C=C[C@H]2[C@]3(O)C[C@]123 | 63 | 17 |  |